Computed reactions, easiest found (gas phase, electronic energies; reactants and products apart; closed-shell steps only; machine-learned potential)

reaction, reaction energy, barrier (kcal/mol)
CCN[C@H](N)[C@H](C)CNC>>CCN.CNCC(C)C=N  17.7 ± 0.7  56.5 ± 0.7
CCN[C@H](N)[C@H](C)CNC>>C=C.CNCC(C)C(N)N  21.1 ± 0.7  73.5 ± 0.7
CCN[C@H](N)[C@H](C)CNC>>CCN[C@@H](CNC)[C@@H](C)N  5.0 ± 0.7  113.3 ± 0.7
C=C(P)C(C)(N)OCC>>C=C(P)C(C)=N.CCO  13.8 ± 0.6  51.5 ± 0.6
C=C(P)C(C)(N)OCC>>CCO[C@](C)(N)[C@@H]1CP1  -2.6 ± 0.6  53.7 ± 2.1
C=C(P)C(C)(N)OCC>>C=C(N)C(=C)P.CCO  17.4 ± 0.6  56.8 ± 0.6
C=C(P)C(C)(N)OCC>>CCOC(C)(N)C(C)=P  -0.2 ± 0.6  69.5 ± 0.6
C=C(P)C(C)(N)OCC>>CCO/C(C)=C(\P)CN  5.3 ± 0.6  70.0 ± 0.6
C=C(P)C(C)(N)OCC>>C=C.C=C(P)C(C)(N)O  18.8 ± 0.6  72.0 ± 0.6
C=C(P)C(C)(N)OCC>>C=C(P)C(C)=O.CCN  6.7 ± 0.6  73.9 ± 0.6
C=C(P)C(C)(N)OCC>>C=CP.CCOC(C)=N  10.2 ± 0.6  74.3 ± 0.6
C=C(P)C(C)(N)OCC>>C.C=C(P)C(=N)OCC  7.1 ± 0.6  94.5 ± 2.1
CC1=C(N)N[C@H](C)[C@]1(C)O>>CC1=C(C)[C@](N)(O)N[C@@H]1C  -1.6 ± 0.7  44.5 ± 0.7
CC1=C(N)N[C@H](C)[C@]1(C)O>>CC1=C([NH-])[NH2+][C@H](C)[C@]1(C)O  34.0 ± 0.7  56.3 ± 0.7
CC1=C(N)N[C@H](C)[C@]1(C)O>>CC1=C([NH3+])[N-][C@H](C)[C@]1(C)O  53.1 ± 0.8  65.2 ± 0.7
CC1=C(N)N[C@H](C)[C@]1(C)O>>C=C[C@](C)(O)[C@@H](C)C(=N)N  6.5 ± 0.7  67.0 ± 0.7
CC1=C(N)N[C@H](C)[C@]1(C)O>>C.CC1=C(O)C(C)N=C1N  5.3 ± 0.7  72.2 ± 0.7
C=C(OC)S/C(=C/C)CF>>CC#CCF.COC(C)=S  17.3 ± 0.7  50.3 ± 0.7
C=C(OC)S/C(=C/C)CF>>CC=C=CF.COC(C)=S  20.5 ± 0.7  52.0 ± 0.7
C=C(OC)S/C(=C/C)CF>>COC1=[S+][C-](CF)C(C)C1  17.7 ± 0.7  53.1 ± 0.7
C=C(OC)S/C(=C/C)CF>>C=CC(=C)SC(=C)OC.F  9.2 ± 0.7  64.0 ± 0.8
C=C(OC)S/C(=C/C)CF>>C#COC.CCC(=S)CF  44.1 ± 0.7  68.8 ± 0.7
F/C=[O+]\COC(F)(F)F>>FC(F)=[O+]COC(F)F  3.7 ± 0.6  21.2 ± 0.6
CC[C@H]1C[C@@H](C)N(C)O1>>C=N[C@H](C)C[C@@H](O)CC  -22.8 ± 0.6  57.8 ± 0.6
CC[C@H]1C[C@@H](C)N(C)O1>>CC[C@H]1C[C@@H](N(C)C)O1  -7.8 ± 0.6  86.0 ± 0.7
Cc1coc(Cl)n1.FC1=CN=NC1>>CC1=N[C@]2(Cl)O[C@H]1[C@H]1N=NC[C@]12F  -21.3 ± 0.9  20.6 ± 0.9
Cc1coc(Cl)n1.FC1=CN=NC1>>C[C@]12N=C(Cl)O[C@H]1[C@@]1(F)C=NN2C1  -13.7 ± 0.9  23.3 ± 1.0
Cc1coc(Cl)n1.FC1=CN=NC1>>C[C@]12N=C(Cl)O[C@H]1[C@]1(F)C=NN2C1  -15.3 ± 0.9  24.7 ± 0.9
Cc1coc(Cl)n1.FC1=CN=NC1>>C[C@]12N=C(Cl)O[C@H]1N1C[C@@]2(F)C=N1  -14.6 ± 0.9  25.8 ± 0.9
Cc1coc(Cl)n1.FC1=CN=NC1>>C[C@]12N=C(Cl)O[C@H]1N1C[C@]2(F)C=N1  -16.2 ± 0.9  26.1 ± 0.9
Cc1coc(Cl)n1.FC1=CN=NC1>>CC1=CO[C@]2(Cl)N3C[C@](F)(C=N3)N12  0.2 ± 0.9  28.6 ± 0.9
Cc1coc(Cl)n1.FC1=CN=NC1>>FC1(Cc2coc(Cl)n2)C=NNC1  -28.5 ± 0.9  55.7 ± 0.9
C=C1CC(=C=S)C(C)S1>>C/C=C1\CC(=S)CC1=S  -10.5 ± 0.7  50.3 ± 2.1
C=C1CC(=C=S)C(C)S1>>C=CSC(=C)CC#CS  35.3 ± 0.6  53.4 ± 0.7
C=C1CC(=C=S)C(C)S1>>C=C1CSC#CC(C)S1  30.1 ± 0.6  54.9 ± 0.6
C=C1CC(=C=S)C(C)S1>>C=CC(=C=S)CC(C)=S  13.1 ± 0.6  57.9 ± 0.6
C=C1CC(=C=S)C(C)S1>>C=C1C=C([C-]=S)C(C)[SH+]1  64.3 ± 2.1  75.3 ± 0.6
C=C1CC(=C=S)C(C)S1>>C=C1CC2=C(S)CC2S1  10.4 ± 0.6  77.7 ± 0.7
CC1=C[C@H]2[C@H](C)[C@@]2(O)N1>>CC1=N[C@@H](O)[C@@H](C)C=C1  -16.5 ± 0.6  52.4 ± 0.6
CC1=C[C@H]2[C@H](C)[C@@]2(O)N1>>CC1=CCC(C)C(=O)N1  -39.4 ± 0.6  59.5 ± 0.6
CC1=C[C@H]2[C@H](C)[C@@]2(O)N1>>C/C=C1\C=CC(C)=N1.O  -7.9 ± 0.6  67.3 ± 0.6
CC1=C[C@H]2[C@H](C)[C@@]2(O)N1>>C/C(N)=C/[C@@H]1C(=O)[C@H]1C  14.3 ± 0.6  71.0 ± 0.6
CC1=C[C@H]2[C@H](C)[C@@]2(O)N1>>CCC1C=C(C)N=C1O  -23.4 ± 0.6  76.0 ± 0.6
CN1COC1N(N)C#N>>C=NC.N#CN(N)C=O  -5.1 ± 0.6  39.1 ± 0.6
CN1COC1N(N)C#N>>C/N=C/N(N)C#N.C=O  3.2 ± 0.6  39.2 ± 0.6
COC1=C(Cl)CCC1C>>CO[C@H]1[C@@]2(C)CC[C@@]12Cl  28.3 ± 0.6  81.5 ± 2.1
COC1=C(Cl)CCC1C>>C.COC1=CCC=C1Cl  15.9 ± 0.6  82.2 ± 0.6
COC1=C(Cl)CCC1C>>C=O.CC1C=C(Cl)CC1  12.2 ± 0.6  104.8 ± 0.6
CC(C)[C@]1(Br)O[C@@H]1C>>CC(C)C(=O)C(C)Br  -22.2 ± 0.6  35.4 ± 0.6
CC(C)[C@]1(Br)O[C@@H]1C>>C=CC(O)(Br)C(C)C  -9.6 ± 0.6  60.4 ± 0.6
CC(C)[C@]1(Br)O[C@@H]1C>>CC(C)=C(Br)C(C)O  -8.5 ± 0.6  70.0 ± 0.6
CC(C)[C@]1(Br)O[C@@H]1C>>C[C@@H](O)[C@@]1(Br)C[C@H]1C  -1.2 ± 0.6  77.9 ± 0.6